Computed reactions, easiest found (electronic energies, gas phase; reactants and products apart; from a machine-learned potential, ±0.8 kcal/mol)

From CC(S)SCCl.CC/C(Br)=C\F
- CC[C@@H](Br)[C@@H](F)S[C@H](C)SCCl: activation energy 49.1 kcal/mol, energy change -26.3 kcal/mol
- CC[C@@](Br)(CF)S[C@@H](C)SCCl: activation energy 49.9 kcal/mol, energy change -21.1 kcal/mol
- CC[C@@H](Br)[C@@H](F)S[C@@H](C)SCCl: activation energy 62.0 kcal/mol, energy change -22.5 kcal/mol
- CC[C@@H](Br)[C@@H](F)[C@@](C)(S)SCCl: activation energy 85.2 kcal/mol, energy change -22.9 kcal/mol


From O[C@@H]1[C@@H](S)[C@@H]1Cl.S=C1[BH2-][SH+]CC1
- BSCCC=S.O[C@@H]1[C@@H](S)[C@@H]1Cl: activation energy 32.5 kcal/mol, energy change -6.2 kcal/mol